Isomers, calculated energies in kcal/mol (electronic energies, gas phase; best shapes found)

C=C(C)C#CC < CC#CC1CC1 < C=C=C=C(C)C < C=C(C)C1=CC1 < C/C=C1C=C/1C
0.0, 10.0 ± 0.2, 10.1 ± 0.3, 20.3 ± 0.2, 25.3 ± 0.2

O=C1[C@@H](CBr)SS[C@H]1F < O=C1[C@@H](Br)CSS[C@H]1F < OC1=C(Br)CSSC1F < C=C(Br)C(=O)C(F)SS < O=C([C@@H](Br)C=S)[C@H](F)S
0.0, 0.8 ± 0.6, 3.1 ± 0.6, 17.7 ± 0.6, 20.4 ± 0.6

CCC1=CC(=O)C(C)O1 < CCC#CC(=O)C(C)O < CCC#C[C@]1(O)O[C@@H]1C
0.0, 35.1 ± 0.4, 56.0 ± 0.4

CCNC(CO)NC < CCOCC(N)NC < CCNC([CH-]O)[NH2+]C
0.0, 1.7 ± 0.6, 63.0 ± 0.6

N=C(N)C1CN1 < C=C([NH-])C(N)=[NH2+] < CN=C=C(N)N < NC(N)=C1CN1 < N=C(N)[C-]1C[NH2+]1
0.0, 12.8 ± 0.4, 18.6 ± 0.4, 24.0 ± 0.4, 41.5 ± 0.4

CNC(=S)C(C)N < CSC(=N)C(C)N < C/N=C(\S)C(C)N < C/N=C(/S)C(C)N < CN[C@]1(S)N[C@H]1C
0.0, 8.4 ± 0.5, 14.1 ± 0.5, 18.5 ± 0.5, 34.6 ± 0.5

O=C=CCC1CCC1 < OC#CC1CCCC1 < OC#CCC1CCC1
0.0, 10.6 ± 0.3, 29.5 ± 0.3

CC(=O)CC#Cc1ccc(C#N)cc1 < N#Cc1ccc(C#CCCC=O)cc1 < N#Cc1ccc(C#CCC2CO2)cc1
0.0, 5.5 ± 1.0, 27.9 ± 1.0

CC(=O)CC#Cc1ccncc1 < C(#Cc1ccncc1)CC1CO1 < C=[O+][CH-]CC#Cc1ccncc1
0.0, 27.9 ± 0.8, 73.0 ± 0.8

C=C/N=C1/[C@H](N)[C@@H]1O < CC(N)/N=C1C=C\1O < C/C=N/C([C]O)=C/N < C/C=N/C1=C(O)C1N < CC/N=C1\C(=O)C1N
0.0, 1.7 ± 0.6, 2.6 ± 0.6, 4.5 ± 0.6, 4.8 ± 0.6